Ring closure (ring of 5), calculated (gas phase, electronic energies)

(barrier; kJ/mol)
[O-]/[O+]=C\c1ccco1>>C1=CC2OOC=C2O1  107 ± 2
[O-]/[O+]=C\c1ccccc1>>C1=CC2=COOC2C=C1  101 ± 2
N=C=C=NC1=CCNC1>>N=C1[C]N=C2CNCC12  143 ± 3
[O-]/[O+]=C\c1ccc(C(F)(F)F)cc1>>FC(F)(F)C1=CC2OOC=C2C=C1  98 ± 4
[O-]/[O+]=C\c1ccncc1>>C1=CC2=COOC2C=N1  105 ± 3
O=[N+]([O-])c1ccc(/C=[O+]\[O-])cc1>>O=[N+]([O-])C1=CC2OOC=C2C=C1  99 ± 4
C=C/C=[O+]\[O-]>>C1=COOC1  54 ± 1
C=C=C(Br)C(=C=N)C(C)=N>>C=C1N[C]C(C(C)=N)=C1Br  143 ± 3
[O-]/[O+]=C\c1ccc(Cl)cc1>>ClC1=CC2OOC=C2C=C1  98 ± 3
C#CN/C(C)=C/O>>CC1=[NH+][C-]=CC1O  167 ± 2
CC(S)([BH2-]C1=NC1)C(O)=[OH+]>>CC1(S)[BH2-]C2=[N+](C2)C1(O)O  46 ± 3
Cc1ccc(/C=[O+]\[O-])cc1>>CC1=CC2OOC=C2C=C1  99 ± 2